Computed reactions and barriers (gas phase, electronic energies; reactants and products apart; closed-shell steps only; from a machine-learned potential)

reactant: C[C@H]1[C@]2(C(F)F)C[NH:3][C@H:1]1[CH2:2]2
product: C[C@H]1[C@@](C(F)F)([CH3:2])C[N:3]=[CH:1]1
bonds: broken C1–C2, N3–H4; formed C2–H4
reaction energy: -23.2 ± 0.7 kcal/mol
barrier: 89.7 ± 0.7 kcal/mol

reactant: C[C@H:1]1[C@@]2(C(F)F)C[C@@H:2]1[NH:3]C2
product: C[CH2:1]C1(C(F)F)C[CH:2]=[N:3]C1
bonds: broken C1–C2, N3–H4; formed C1–H4
reaction energy: -22.1 ± 0.7 kcal/mol
barrier: 91.1 ± 0.7 kcal/mol

reactant: C[C@@H]1[C@@H:1]2[CH2:2][C@@:3]1(C(F)F)[CH2:4][NH:5]2
product: CC(/[CH:1]=[N:5]\[CH3:4])[C:3](C(F)F)=[CH2:2]
bonds: broken C1–C2, C3–C4, N5–H6; formed C4–H6
reaction energy: +3.4 ± 0.7 kcal/mol
barrier: 118.1 ± 2.1 kcal/mol

reactant: C=CN[CH:1]1C(C)=N[CH2:2]1
product: C=CN/[CH:1]=C(\C)N=[CH2:2]
bonds: broken C1–C2
reaction energy: -2.8 ± 0.6 kcal/mol
barrier: 27.5 ± 0.6 kcal/mol

reactant: C=CN[CH:1]1C(C)=N[CH2:2]1
product: C=CN/[CH:1]=C(/C)N=[CH2:2]
bonds: broken C1–C2
reaction energy: -2.2 ± 0.6 kcal/mol
barrier: 45.1 ± 0.6 kcal/mol

reactant: C=CNC1C[N:1]=C1[CH3:2]
product: C=CNC1C[NH:1]C1=[CH2:2]
bonds: broken C2–H3; formed N1–H3
reaction energy: +5.3 ± 0.6 kcal/mol
barrier: 76.0 ± 0.6 kcal/mol

reactant: C/C(=C/[OH:1])[N:2](C(C)S)[OH:3]
product: C/C(C=[O:1])=[N:2]\C(C)S.[OH2:3]
bonds: broken O1–H4, N2–O3; formed O3–H4
reaction energy: -32.2 ± 0.6 kcal/mol
barrier: 24.1 ± 0.7 kcal/mol

reactant: C/C(=C/[OH:1])[N:2](C(C)S)[OH:3]
product: C/C(C=[O:1])=[N:2]/C(C)S.[OH2:3]
bonds: broken O1–H4, N2–O3; formed O3–H4
reaction energy: -26.4 ± 0.6 kcal/mol
barrier: 28.9 ± 0.6 kcal/mol

reactant: C/C(N(C(C)[SH:3])[OH:2])=[CH:1]/O
product: C/C(=[N+](\C(C)[SH:3])[O-:2])[CH2:1]O
bonds: broken O2–H4, S3–H5; formed C1–H5, S3–H4
reaction energy: -2.6 ± 0.6 kcal/mol
barrier: 36.6 ± 0.6 kcal/mol

reactant: C[C:1](O)(N=[S:2])[N:3](CN)[CH:4]1CC1
product: C/[C:1](O)=N/[SH:2].NC[N:3]=[C:4]1CC1
bonds: broken C1–N3, C4–H5; formed S2–H5
reaction energy: +3.8 ± 2.1 kcal/mol
barrier: 26.9 ± 2.1 kcal/mol

reactant: C[C:1](N(CN)C1CC1)([OH:2])[N:3]=S
product: C[C:1](N(CN)C1CC1)=[O:2].S=[NH:3]
bonds: broken C1–N3, O2–H4; formed N3–H4
reaction energy: -0.1 ± 2.1 kcal/mol
barrier: 32.9 ± 2.1 kcal/mol

reactant: C[C:1](O)(N=[S:2])[N:3](CN)[CH:4]1CC1
product: C/[C:1](O)=N\[SH:2].NC[N:3]=[C:4]1CC1
bonds: broken C1–N3, C4–H5; formed S2–H5
reaction energy: +3.3 ± 2.1 kcal/mol
barrier: 33.5 ± 2.1 kcal/mol

reactant: C[C:1](O)(N=[S:2])[N:3](CN)[CH:4]1C[CH2:5]1
product: C/[C:1](O)=N\[S:2][CH2:5]C/[CH:4]=[N:3]/CN
bonds: broken C1–N3, C4–C5; formed S2–C5
reaction energy: -42.1 ± 2.1 kcal/mol
barrier: 40.7 ± 2.1 kcal/mol

reactant: CC(O)(N=S)[N:1](C1CC1)[CH2:2][NH2:3]
product: CC(O)(N=S)[NH:1]C1CC1.[CH2:2]=[NH:3]
bonds: broken N1–C2, N3–H4; formed N1–H4
reaction energy: +17.0 ± 2.1 kcal/mol
barrier: 58.8 ± 2.1 kcal/mol

reactant: CC[SiH2:3][CH2:2]/C=C\[CH3:1]
product: C(C=[CH2:2])=[CH2:1].CC[SiH3:3]
bonds: broken C1–H4, C2–Si3; formed Si3–H4
reaction energy: +30.3 ± 0.5 kcal/mol
barrier: 62.2 ± 0.5 kcal/mol

reactant: C/[CH:1]=[CH:2]\C[SiH2]C[CH3:3]
product: C[CH2:1][CH:2]1C[SiH2]C[CH2:3]1
bonds: broken C3–H4; formed C1–H4, C2–C3
reaction energy: -14.3 ± 0.5 kcal/mol
barrier: 98.3 ± 0.5 kcal/mol

reactant: CC(C)C(=O)[C:2]1(C=[CH2:1])[CH2:3][O:4]1
product: CC(C)C(=O)/[C:2](=C/[CH3:1])[CH:3]=[O:4]
bonds: broken C2–O4, C3–H5; formed C1–H5
reaction energy: -22.7 ± 0.4 kcal/mol
barrier: 57.7 ± 2.0 kcal/mol

reactant: C=[CH:1][C:2]1(C(=O)C(C)C)C[O:3]1
product: C=[C:1]=[C:2](C[OH:3])C(=O)C(C)C
bonds: broken C1–H4, C2–O3; formed O3–H4
reaction energy: -3.4 ± 0.4 kcal/mol
barrier: 74.4 ± 0.4 kcal/mol

reactant: C=CC1(C(=[O:1])[CH:2](C)C)CO1
product: C=CC1(C([OH:1])=[C:2](C)C)CO1
bonds: broken C2–H3; formed O1–H3
reaction energy: +9.8 ± 0.4 kcal/mol
barrier: 75.7 ± 0.4 kcal/mol

reactant: CC(C)C([C:3]1([CH:2]=[CH2:1])CO1)=[O:4]
product: CC(C)/C(=[C:3]1/CO1)[OH:4].[CH:1]#[CH:2]
bonds: broken C1–H5, C2–C3; formed O4–H5
reaction energy: +65.2 ± 0.4 kcal/mol
barrier: 84.8 ± 0.4 kcal/mol

reactant: FC1C[C:1](Cl)=[N:2]1.O=[C:3]=C1[N:4]2C[N:5]12
product: O=[C:3]1C2=[N:5]C[N:4]2[N:2]2[C@H](F)C[C@:1]21Cl
bonds: broken N4–N5; formed C1–C3, N2–N4
reaction energy: -63.4 ± 0.9 kcal/mol
barrier: 22.5 ± 0.9 kcal/mol

reactant: C1N2C(=[C:4]=[O:3])N12.FC1[CH2:1]C(Cl)=[N:2]1
product: FC1[CH:1]=C(Cl)[N:2]1[C:4](=C1N2CN12)[OH:3]
bonds: broken C1–H5; formed N2–C4, H5–O3
reaction energy: -16.9 ± 0.8 kcal/mol
barrier: 27.4 ± 0.8 kcal/mol

reactant: CC/[C:1](F)=C/N=C\[NH2:2]
product: CC[CH:1](F)/C=N\C=[NH:2]
bonds: broken N2–H3; formed C1–H3
reaction energy: +7.4 ± 0.6 kcal/mol
barrier: 42.1 ± 0.6 kcal/mol

reactant: CC/[C:1](F)=C/N=[CH:2]\N
product: CC[C@@:1]1(F)C=N[C@H:2]1N
bonds: formed C1–C2
reaction energy: +13.1 ± 0.6 kcal/mol
barrier: 62.9 ± 0.6 kcal/mol